[R][SiH2]Cl with aniline (addition): calculated barriers against R (electronic energies, gas phase; relative to separate molecules; lowest routes found; machine-learned potential, ±3 kJ/mol)

R = amino: N[SiH2]Cl.Nc1ccccc1 → N[SiH](Cl)C1(N)C=CCC=C1

| R | barrier (kJ/mol) | reaction energy (kJ/mol) |
|---|---|---|
| trifluoromethyl | 167 | 35 |
| bromo | 171 | 27 |
| mercapto | 172 | 29 |
| methylthio | 173 | 29 |
| oxiranyl | 180 | 30 |
| fluoromethyl | 181 | 31 |
| propargyl | 185 | 37 |
| fluoro | 186 | 30 |
| H | 187 | 32 |
| aminomethyl | 187 | 32 |
| dimethylamino | 188 | 36 |
| vinyl | 192 | 29 |
| amino | 199 | 28 |